Lowest calculated barriers found (electronic energies, gas phase; reactants and products apart; closed-shell steps only; from a machine-learned potential, ±0.6 kcal/mol)

From C1CO1.NC1=NCC1F

| product | barrier (kcal/mol) | reaction energy (kcal/mol) | kind |
|---|---|---|---|
| N=C1C(F)CN1CCO | 44.4 | -39.3 |  |

* * *

From FC1(OCCS)CC1

| product | barrier (kcal/mol) | reaction energy (kcal/mol) | kind |
|---|---|---|---|
| C=CS.CCC(=O)F | 57.9 | -19.2 |  |
| F.SCCOC1=CC1 | 71.9 | 41.9 | loss of hydrogen fluoride |
| C=CC(F)OCCS | 73.5 | -8.6 |  |
| C=COC1(F)CC1.S | 77.1 | 19.9 | loss of hydrogen sulfide |
| OCCSC1(F)CC1 | 86.5 | -2.6 |  |
| C=S.COC1(F)CC1 | 89.6 | 28.6 |  |
| FC1=CC1.OCCS | 90.5 | 50.9 |  |